Computed barriers and reaction energies (gas phase, electronic energies; relative to the pair in contact; products in contact; ±2 kJ/mol)

C[C:2](CN=[C:1]=O)=[CH2:3].[O-][N+]([O-])=[CH2:4] → C[C:2]1([CH2:4][N+](=O)[O-])CN=[C:1]([O-])[CH2:3]1 (two become one): formed C1–C3, C2–C4; Ea = 84 kJ/mol; energy change -110 kJ/mol

---

O=C(C[CH:3]=[O:4])[CH2:1]Cl.[Cl-:2] → [O-]/C(C[CH:3]([Cl:2])[OH:4])=[CH:1]\Cl (addition): broken C1–H5; formed Cl2–C3, H5–O4; Ea = 133 kJ/mol; energy change +78 kJ/mol

O=C(C[CH:4]=[O:5])[CH2:1][Cl:3].[Cl-:2] → O=C1C[CH:4]([Cl:2])[O:5][CH2:1]1.[Cl-:3] (exchange): broken C1–Cl3; formed C1–O5, Cl2–C4; Ea = 136 kJ/mol; energy change +32 kJ/mol

O=[C:1](CCl)C[CH:3]=O.[Cl-:2] → O=[C:3](C[CH:1]([O-])CCl)[Cl:2] (addition): broken C3–H4; formed C1–H4, Cl2–C3; Ea = 238 kJ/mol; energy change +131 kJ/mol